Computed reactions and their energies (gas phase, electronic energies; reactants and products apart; closed-shell steps only)

**CC(C)(C)BCS(C)(=O)=O**

| product | reaction energy (kJ/mol) |
|---|---|
| CC(C)(C)BC=S(C)(=O)O | 95 ± 3 |
| CC(C)(C)CBS(C)(=O)=O | 9 ± 3 |
| C=S(=O)(O)CBC(C)(C)C | 194 ± 3 |
| C.CC(C)(C)BC=S(=O)=O | 114 ± 3 |
| C=[B-](C(C)(C)C)S(C)(=O)=[OH+] | 90 ± 3 |

* * *

**C/C(CO[SiH3])=C(\SN)C(=N)N**

| product | reaction energy (kJ/mol) |
|---|---|
| C=C(CO[SiH3])C(=S)C(=N)N.N | 33 ± 3 |
| C[C@@H]1C(SN)=C(N)N[C@@H]1O[SiH3] | -53 ± 3 |
| C/C(CO[SiH3])=C(/C#N)SN.N | 35 ± 3 |

* * *

**N=NC1=CCO1.S=CC1NS1**

| product | reaction energy (kJ/mol) |
|---|---|
| C1OC2=NN[C@@H]([C@@H]3NS3)S[C@@H]12 | -206 ± 3 |
| S=C[C@@H]1N[C@@H]2COC2=NNS1 | -225 ± 3 |

* * *

**CC#COC1(C)CCC1=N**

| product | reaction energy (kJ/mol) |
|---|---|
| CC(=C=O)NC1=C(C)CC1 | -92 ± 3 |
| C=C1CCC1=N.CC=C=O | -40 ± 3 |
| CC1=CCC1=N.CC=C=O | -47 ± 3 |
| CC#COC(C)CCC#N | -93 ± 3 |
| CC#COC(C)(C#N)CC | -76 ± 3 |

* * *

**CC(N=O)c1ccc(C#N)cc1**

| product | reaction energy (kJ/mol) |
|---|---|
| C=Cc1ccc(C#N)cc1.N=O | 112 ± 4 |

* * *

**N#CC(CC(N)=O)N=O**

| product | reaction energy (kJ/mol) |
|---|---|
| N#CC1=NOC(N)(O)C1 | -39 ± 3 |
| N#CC(CC(=N)O)N=O | 58 ± 3 |
| N#CC(/C=C(\N)O)N=O | 90 ± 3 |
| N#C/C(CC(N)=O)=N/O | -64 ± 3 |
| N#CCCC(=O)NN=O | 13 ± 3 |
| N=C1NC(=O)CC1N=O | -33 ± 3 |

* * *

**CC[C@@](C)([SiH2]C)[C@H]1C=N1**

| product | reaction energy (kJ/mol) |
|---|---|
| [C-]#[N+]CC(C)(CC)[SiH2]C | -93 ± 3 |
| C1=CN1.C=C(CC)[SiH2]C | 241 ± 3 |

* * *

**O=NCCCl**

| product | reaction energy (kJ/mol) |
|---|---|
| C=C.O=NCl | 89 ± 1 |
| [O-]/[NH+]=C\CCl | -20 ± 1 |
| [O-]/[NH+]=C/CCl | -13 ± 1 |
| O/N=C/CCl | -65 ± 1 |
| C=CN=O.Cl | 62 ± 1 |